Calculated reaction energies (gas phase, no zero-point energy; reactants and products apart; closed-shell steps only; machine-learned potential)

Reactions of O=C1COC1=C1CC1
1. OC1=C(C2=CC2)OC1; reaction energy 133 ± 1 kJ/mol  ([1,5] hydrogen shift)

* * *

Reactions of C[C@H](O)[C@@H](N)OC=S
1. CC(O)C=N.OC=S; reaction energy 72 ± 2 kJ/mol
2. C[C@@H]1O[C@@H](S)O[C@@H]1N; reaction energy 7 ± 2 kJ/mol
3. N[C@H]1O[C@@H](S)C[C@@H]1O; reaction energy 3 ± 2 kJ/mol
4. C[C@@H]1OSCO[C@@H]1N; reaction energy 78 ± 3 kJ/mol

* * *

Reactions of CN1CCC(=O)C1(F)C(=O)F
1. CN(CCC(=O)F)C(F)=C=O; reaction energy 149 ± 3 kJ/mol
2. C=NCCC(=O)/C(F)=C(/O)F; reaction energy 144 ± 3 kJ/mol

* * *

Reactions of C=CO.CP(C)/C=C/O
1. C[C@H](O)[C@@H](C=O)P(C)C; reaction energy -128 ± 3 kJ/mol  (addition)